Computed reactions, easiest found (gas phase, no zero-point energy; products apart; ±3 kJ/mol)

product, barrier, reaction energy (kJ/mol)

CNC(=C=C(C)N)CP
C[NH2+]C(=C=C(C)[NH-])CP	176	153  ([1,5] hydrogen shift)
C[N-]C(=C=C(C)[NH3+])CP	184	178  ([1,5] hydrogen shift)
C=P.CNC#CC(C)N	217	154
C=N.CC(N)C#CCP	234	113